Calculated reactions, lowest barriers found (gas phase, electronic energies; reactants and products apart; from a machine-learned potential, ±3 kJ/mol)

{"reactant": "CN[C@H](O)[C@@H](C)/C(C)=C/CO", "reactions_kj_mol": [{"product": "C/C=C(/C)CCO.CNC=O", "barrier": 186, "reaction_energy": -21}, {"product": "C/C=C(/C)CCO.C/N=C/O", "barrier": 197, "reaction_energy": 28}, {"product": "C/C=C(\\C)CCO.C/N=C/O", "barrier": 203, "reaction_energy": 28}, {"product": "C/N=C/C(C)/C(C)=C/CO.O", "barrier": 215, "reaction_energy": 36, "type": "loss of water"}, {"product": "C=CC(=C)[C@H](C)[C@@H](O)NC.O", "barrier": 267, "reaction_energy": 36, "type": "loss of water"}, {"product": "C[C@@H]1[C@@H](O)NC[C@]1(C)CCO", "barrier": 386, "reaction_energy": -69}]}

{"reactant": "C/N=C(\\O)NOC(C)O", "reactions_kj_mol": [{"product": "CC=O.CN/C(O)=[NH+]\\[O-]", "barrier": 89, "reaction_energy": 126, "type": "loss of acetaldehyde"}, {"product": "C/N=C1/NOC(C)O1.O", "barrier": 229, "reaction_energy": 31, "type": "loss of water"}]}

{"reactant": "C=CC(N)=C=O.O=C1OCC1Cl", "reactions_kj_mol": [{"product": "NC1=CC[C@]2(OC[C@H]2Cl)OC1=O", "barrier": 90, "reaction_energy": -182, "type": "[4+2] cycloaddition"}, {"product": "C=CC(N)C(=O)OC1=C(Cl)CO1", "barrier": 195, "reaction_energy": 4, "type": "addition"}]}